Calculated reaction path (electronic energies, gas phase; machine-learned potential, ±3 kJ/mol)

C#CC(CC)N(C)OCN=C → C#CC(CC)N=C.C=NCO

25
reactant, positions in Å
C -0.457 -3.578 0.058
C 0.045 -2.494 -0.101
C 0.665 -1.175 -0.307
C 0.324 -0.600 -1.680
C 1.237 0.556 -2.054
N 0.344 -0.217 0.760
C 0.828 -0.675 2.056
O -1.094 -0.200 0.870
C -1.525 1.128 0.977
N -1.484 1.817 -0.296
C -0.984 2.981 -0.282
H -0.906 -4.530 0.195
H 1.749 -1.301 -0.243
H -0.717 -0.282 -1.667
H 0.413 -1.404 -2.411
H 1.202 1.335 -1.295
H 0.937 0.993 -3.005
H 2.271 0.221 -2.150
H 1.915 -0.730 2.012
H 0.549 0.056 2.811
H 0.419 -1.651 2.327
H -2.568 1.056 1.286
H -0.944 1.656 1.746
H -0.575 3.443 0.622
H -0.954 3.555 -1.201

25
transition state, 246 kJ/mol above the reactant
C 0.244 -3.599 -0.089
C 0.638 -2.462 -0.156
C 1.119 -1.081 -0.260
C 0.635 -0.407 -1.540
C 1.290 0.946 -1.768
N 0.871 -0.244 0.908
C 0.767 -0.866 2.120
O -1.174 -0.253 0.836
C -1.780 0.987 0.952
N -2.085 1.525 -0.366
C -1.604 2.671 -0.613
H -0.116 -4.597 -0.034
H 2.219 -1.108 -0.287
H -0.449 -0.309 -1.468
H 0.854 -1.079 -2.371
H 1.095 1.617 -0.934
H 0.905 1.405 -2.676
H 2.371 0.846 -1.875
H 0.990 -1.929 2.187
H 1.051 -0.242 2.959
H -0.491 -0.751 1.963
H -2.730 0.855 1.477
H -1.142 1.682 1.528
H -0.989 3.224 0.103
H -1.801 3.131 -1.574

25
product, -94 kJ/mol relative to the reactant
C 1.375 -4.232 -0.284
C 1.267 -3.030 -0.310
C 1.116 -1.572 -0.367
C 0.293 -1.149 -1.593
C 0.503 0.316 -1.939
N 0.508 -0.966 0.820
C 0.290 -1.670 1.853
O -1.495 0.910 1.580
C -1.531 2.294 1.428
N -1.533 2.687 0.025
C -0.773 3.653 -0.281
H 1.466 -5.289 -0.273
H 2.110 -1.129 -0.466
H -0.757 -1.355 -1.378
H 0.579 -1.778 -2.435
H 0.304 0.961 -1.087
H -0.156 0.626 -2.749
H 1.532 0.483 -2.263
H 0.547 -2.726 1.925
H -0.194 -1.191 2.696
H -0.699 0.547 1.161
H -2.476 2.625 1.855
H -0.706 2.780 1.969
H -0.126 4.157 0.443
H -0.755 4.009 -1.306

Changing bonds at start, saddle and product (Å; atoms numbered as listed): N6-O8 1.44, 2.05, 2.85; C7-H21 1.09, 1.27, 2.52; O8-H21 2.55, 1.41, 0.97